Calculated relative energies of isomers, kJ/mol (gas phase, electronic energies; best shapes found)

| isomer | energy |
|---|---|
| O=CC1NCS1 | 0 |
| O/C=C1/NCS1 | 36 ± 2 |
| C=[NH+]C([S-])C=O | 68 ± 2 |
| O=C/C=[NH+]/C[S-] | 79 ± 9 |